[1,2] hydrogen shift: 6 computed examples (gas phase, no zero-point energy; closed-shell steps only)

reaction energy in eV
- CN1BC1 → C[N+]1=C[BH2-]1: 0.68 ± 0.01
- CC1(C)C=CC=N1 → CC1(C)C=C[C]N1: 1.52 ± 0.02
- C/C(F)=C/O → CC(F)[C]O: 1.85 ± 0.02
- NC1[SiH2]CSCN1N → NC1[SiH2]CS[CH-][NH+]1N: 1.96 ± 0.02
- C=C(Br)OC#CC(N)C#CN → C=C(Br)OC#C/C(N)=C\[C]N: -0.16 ± 0.03
- CC(C)SC/C=N/O → CC(C)SC/C=[NH+]/[O-]: 0.57 ± 0.02